Calculated reaction energies (gas phase, no zero-point energy; products apart; machine-learned potential)

C=COC(/C=C/Oc1ccccc1)CO
→ O=CCC(/C=C/CO)Oc1ccccc1: energy change -62 ± 3 kJ/mol
C=COC(C=C)B(O)O
→ O=CCC/C=C/B(O)O: energy change -78 ± 3 kJ/mol
→ C=C[C@H]1O[C@@H](C)OB1O: energy change -51 ± 3 kJ/mol
→ C/C=C/B(O)O.C=C=O: energy change +7 ± 3 kJ/mol
→ C=CC(/[O+]=C\C)=[B-](O)O: energy change +131 ± 9 kJ/mol
→ C=C=CB(O)O.CC=O: energy change +38 ± 3 kJ/mol
→ C=CC1OCCOB1O: energy change -14 ± 3 kJ/mol
→ C=COC1CCOB1O: energy change -14 ± 3 kJ/mol
→ C[C@H]1C=C[C@@H](B(O)O)O1: energy change -90 ± 3 kJ/mol
→ OB(O)C1C=CCCO1: energy change -90 ± 3 kJ/mol
C=COC(Br)/C=C/P(C)C
→ CP(C)C(/C=C/Br)CC=O: energy change -56 ± 3 kJ/mol
→ CC=O.CP(C)C=C=CBr: energy change +76 ± 3 kJ/mol
C=COC/C=C/SC
→ C=CC(CC=O)SC: energy change -71 ± 2 kJ/mol
→ C=C=O.C=CCSC: energy change +19 ± 2 kJ/mol
→ C=C=CSC.CC=O: energy change +66 ± 2 kJ/mol
→ CSC1C=COCC1: energy change -98 ± 2 kJ/mol
→ CSC1=CCOC1C: energy change -81 ± 2 kJ/mol
C=COC(/C=C/CF)CC(=O)O
→ O=CCC(/C=C/CC(=O)O)CF: energy change -68 ± 4 kJ/mol
→ CC=O.O=C(O)CC=C=CCF: energy change +77 ± 4 kJ/mol
→ C=CO[C@H]1CC(=O)O[C@@H](CF)C1: energy change -26 ± 4 kJ/mol
→ O=C(O)CC1=CC(CF)CCO1: energy change -105 ± 4 kJ/mol
→ C=COC(C=C(O)O)/C=C/CF: energy change +100 ± 4 kJ/mol
→ C=CO[C@H]1C=C(O)O[C@@H]1CCF: energy change +53 ± 4 kJ/mol
→ C=C/C=C(\CC(=O)O)OC=C.F: energy change +29 ± 4 kJ/mol
C#CCC(/C=C\C=C)OC=C
→ C#CC/C=C\C(C=C)CC=O: energy change -42 ± 2 kJ/mol